Loss of hydrogen chloride, calculated (gas phase, no zero-point energy; products apart; closed-shell steps only; ±0.6 kcal/mol)

barrier, reaction energy in kcal/mol
O=C1[SiH2]N[C@@H](Cl)[C@]1(O)F | Cl.O=C1[SiH2]N=CC1(O)F | 35.8 | +22.7
C[C@@H]1C(CN[SiH3])=C[C@]1(N)Cl | CC1C(=N)C=C1CN[SiH3].Cl | 19.5 | +13.9
NNC(Cl)(Cl)CF | Cl.N/N=C(\Cl)CF | 24.6 | +2.2
CC(S)(Cl)CO | CC(=S)CO.Cl | 37.1 | +13.7
CC[C@@]1(C)OCC[C@@H](Cl)S1 | CCC1(C)OCC=CS1.Cl | 45.2 | +15.7
CCOC(C)(C)C(O)CCl | CCOC(C)(C)CC=O.Cl | 60.4 | +8.9
C=C[C@@](S)(C(=C)C)[C@@](C)(F)Cl | C=CC(S)(C(=C)C)C(=C)F.Cl | 48.9 | +19.7
CO/C=C(/N)CCCCl | C=CC/C(N)=C\OC.Cl | 60.4 | +19.6
O=C(Cl)CC1(O)NCN1 | Cl.O=C1CC2(NCN2)O1 | 38.9 | +13.5
NNC(Cl)(Cl)CF | Cl.NN/C(Cl)=C\F | 32.4 | +20.8